Computed reactions, easiest found (gas phase, electronic energies; products apart; closed-shell steps only)

O=C(O)C(=O)/C=C\CO
→ O=C(O)/C(O)=C/C=C/O: activation energy 29.2 ± 0.4 kcal/mol, reaction energy -9.2 ± 0.4 kcal/mol  ([1,5] hydrogen shift)
→ O=C(O)C1(O)C=CCO1: activation energy 38.8 ± 0.4 kcal/mol, reaction energy -8.4 ± 0.4 kcal/mol
→ O=C(O)C(=O)CC1CO1: activation energy 65.1 ± 0.4 kcal/mol, reaction energy 11.5 ± 0.4 kcal/mol
→ C=C=CC(=O)C(=O)O.O: activation energy 72.3 ± 0.4 kcal/mol, reaction energy 22.1 ± 0.4 kcal/mol  (loss of water)
→ O=C(O)C(O)=C=CCO: activation energy 73.7 ± 0.4 kcal/mol, reaction energy 16.9 ± 0.4 kcal/mol  ([1,3] hydrogen shift)

CC(=O)OC(=O)/C=C/CO
→ CC(=O)OC(C=C=O)CO: activation energy 33.7 ± 0.4 kcal/mol, reaction energy 10.6 ± 0.4 kcal/mol  ([3,3] sigmatropic shift)
→ C=C=O.O=C(O)/C=C/CO: activation energy 39.8 ± 0.4 kcal/mol, reaction energy 25.0 ± 0.4 kcal/mol  (loss of ketene)
→ CC(=O)O.O=C=C=CCO: activation energy 46.6 ± 0.4 kcal/mol, reaction energy 38.2 ± 0.4 kcal/mol  (loss of acetic acid)
→ CC(=O)OC(=O)CC1CO1: activation energy 67.0 ± 0.4 kcal/mol, reaction energy 11.8 ± 0.4 kcal/mol
→ C=C(O)OC(=O)/C=C/CO: activation energy 76.5 ± 0.5 kcal/mol, reaction energy 18.7 ± 0.4 kcal/mol  ([1,3] hydrogen shift)
→ C=CC(=O)OC(C)=O.C=O: activation energy 96.2 ± 0.4 kcal/mol, reaction energy 20.7 ± 0.4 kcal/mol  (loss of formaldehyde)

CN(C)C(O)/C=C\C=O
→ C=CC=O.CN(C)C=O: activation energy 62.6 ± 0.6 kcal/mol, reaction energy -3.4 ± 0.6 kcal/mol

NC(=O)C(=O)/C=C/CO
→ N=C1OC1(O)/C=C/CO: activation energy 48.6 ± 0.6 kcal/mol, reaction energy 45.6 ± 0.6 kcal/mol
→ N=C(O)C(=O)/C=C/CO: activation energy 50.1 ± 0.6 kcal/mol, reaction energy 15.5 ± 0.6 kcal/mol  ([1,3] hydrogen shift)
→ NC(=O)/C(O)=C/C1CO1: activation energy 52.3 ± 0.7 kcal/mol, reaction energy 15.3 ± 0.6 kcal/mol
→ C=CC(=O)C(N)=O.C=O: activation energy 96.2 ± 0.6 kcal/mol, reaction energy 20.7 ± 0.6 kcal/mol  (loss of formaldehyde)

CC(=O)NC(=O)/C=C/C(O)F
→ C/C(O)=N\C(=O)/C=C/C(O)F: activation energy 41.3 ± 0.8 kcal/mol, reaction energy 10.7 ± 0.8 kcal/mol  ([1,3] hydrogen shift)
→ CC(=O)/N=C(O)\C=C\C(O)F: activation energy 44.1 ± 0.8 kcal/mol, reaction energy 11.6 ± 0.8 kcal/mol  ([1,3] hydrogen shift)
→ CC(=O)NC(=O)/C=C/C=O.F: activation energy 48.4 ± 0.8 kcal/mol, reaction energy 13.2 ± 0.8 kcal/mol  (loss of hydrogen fluoride)
→ C=CC(O)F.CC(=O)N=C=O: activation energy 81.7 ± 0.8 kcal/mol, reaction energy 19.9 ± 0.8 kcal/mol
→ C.O=C=NC(=O)/C=C/C(O)F: activation energy 87.3 ± 0.8 kcal/mol, reaction energy 16.6 ± 0.8 kcal/mol  (loss of methane)

O=C(Cl)/C=C\C(O)C(F)F
→ O/C(Cl)=C\C=C(\O)C(F)F: activation energy 42.0 ± 0.7 kcal/mol, reaction energy 12.9 ± 0.7 kcal/mol  ([1,5] hydrogen shift)
→ O/C(Cl)=C\[C@@H]1O[C@@H]1C(F)F: activation energy 43.8 ± 0.7 kcal/mol, reaction energy 26.5 ± 0.7 kcal/mol
→ O[C@@]1(Cl)C=C[C@H](C(F)F)O1: activation energy 45.2 ± 0.7 kcal/mol, reaction energy -0.2 ± 0.7 kcal/mol
→ Cl.O=C=C/C=C(/O)C(F)F: activation energy 47.3 ± 0.7 kcal/mol, reaction energy 25.6 ± 0.7 kcal/mol  (loss of hydrogen chloride)
→ O=C(Cl)C[C@@H]1O[C@@H]1C(F)F: activation energy 71.5 ± 0.7 kcal/mol, reaction energy 13.2 ± 0.7 kcal/mol
→ F.O=C(Cl)/C=C\C(O)=C/F: activation energy 76.1 ± 0.7 kcal/mol, reaction energy 22.2 ± 0.7 kcal/mol  (loss of hydrogen fluoride)
→ OC(Cl)=C=CC(O)C(F)F: activation energy 79.3 ± 0.7 kcal/mol, reaction energy 34.9 ± 0.7 kcal/mol  ([1,3] hydrogen shift)

C#CCC(O)/C=C/C(=O)CCl
→ C=C=CC(/C=C/O)C(=O)CCl: activation energy 40.3 ± 0.8 kcal/mol, reaction energy 1.4 ± 0.8 kcal/mol  ([3,3] sigmatropic shift)
→ C=C=C.O=C/C=C/C(=O)CCl: activation energy 45.2 ± 0.8 kcal/mol, reaction energy 15.7 ± 0.8 kcal/mol
→ C#CC[C@@H]1O[C@@H]1CC(=O)CCl: activation energy 67.8 ± 0.8 kcal/mol, reaction energy 13.0 ± 0.8 kcal/mol

CC(C)(C)C(=O)/C=C/C(O)S
→ CC(C)(C)C(=O)/C=C/C=S.O: activation energy 41.9 ± 0.8 kcal/mol, reaction energy 8.2 ± 0.8 kcal/mol  (loss of water)
→ CC(C)(C)C(=O)/C=C/C=O.S: activation energy 44.6 ± 0.8 kcal/mol, reaction energy 9.8 ± 0.8 kcal/mol  (loss of hydrogen sulfide)
→ CC(C)(C)C(=O)C[C@@H]1O[C@@H]1S: activation energy 74.3 ± 0.8 kcal/mol, reaction energy 11.9 ± 0.8 kcal/mol

O=C(/C=C/C(O)C1CCC1)B(O)O
→ C1=CCC1.O=C(C/C=C\O)B(O)O: activation energy 61.2 ± 0.9 kcal/mol, reaction energy 26.5 ± 0.9 kcal/mol
→ C=CC(=O)B(O)O.O=CC1CCC1: activation energy 89.7 ± 0.9 kcal/mol, reaction energy 15.3 ± 0.9 kcal/mol

O=C(O)/C=C\CO
→ O=CCC=C(O)O: activation energy 40.9 ± 0.3 kcal/mol, reaction energy 11.5 ± 0.3 kcal/mol
→ OC(O)=CC1CO1: activation energy 42.6 ± 0.3 kcal/mol, reaction energy 30.9 ± 0.3 kcal/mol
→ OC1(O)C=CCO1: activation energy 43.8 ± 0.3 kcal/mol, reaction energy 7.3 ± 0.3 kcal/mol
→ O.O=C1C=CCO1: activation energy 47.8 ± 0.3 kcal/mol, reaction energy 2.6 ± 0.3 kcal/mol  (loss of water)
→ O=C(O)CC1CO1: activation energy 67.8 ± 0.3 kcal/mol, reaction energy 11.6 ± 0.3 kcal/mol
→ O=C1OC1CCO: activation energy 70.2 ± 0.3 kcal/mol, reaction energy 27.1 ± 0.3 kcal/mol
→ O=C=CC(O)CO: activation energy 70.9 ± 0.3 kcal/mol, reaction energy 22.4 ± 0.3 kcal/mol  ([1,3] shift of a group)
→ C=CC(O)C(=O)O: activation energy 72.3 ± 0.3 kcal/mol, reaction energy 0.3 ± 0.3 kcal/mol  ([1,3] shift of a group)
→ OCC=C=C(O)O: activation energy 79.8 ± 0.3 kcal/mol, reaction energy 43.5 ± 0.3 kcal/mol  ([1,3] hydrogen shift)
→ C=CC(=O)O.C=O: activation energy 97.6 ± 0.3 kcal/mol, reaction energy 20.1 ± 0.3 kcal/mol  (loss of formaldehyde)

CCC(O)/C=C/C=O
→ CC[C@@H]1O[C@@H]1/C=C\O: activation energy 52.2 ± 0.3 kcal/mol, reaction energy 15.4 ± 0.3 kcal/mol
→ CC[C@@H]1O[C@H]1CC=O: activation energy 66.8 ± 0.3 kcal/mol, reaction energy 12.5 ± 0.3 kcal/mol
→ CC[C@@H]1O[C@@H]1CC=O: activation energy 69.1 ± 0.3 kcal/mol, reaction energy 14.2 ± 0.3 kcal/mol
→ C/C=C/C=C/C=O.O: activation energy 71.6 ± 0.3 kcal/mol, reaction energy 7.0 ± 0.3 kcal/mol  (loss of water)
→ CCC(O)C=C=CO: activation energy 75.0 ± 0.3 kcal/mol, reaction energy 24.4 ± 0.3 kcal/mol  ([1,3] hydrogen shift)
→ CCC=C=CC=O.O: activation energy 75.7 ± 0.3 kcal/mol, reaction energy 23.5 ± 0.3 kcal/mol  (loss of water)
→ CC.O=C/C=C/C=O: activation energy 90.8 ± 0.3 kcal/mol, reaction energy 13.9 ± 0.3 kcal/mol  (loss of ethane)
→ C=CC=O.CCC=O: activation energy 93.3 ± 0.3 kcal/mol, reaction energy 15.3 ± 0.3 kcal/mol

CC(C)(C)C(=O)/C=C\C(O)S
→ CC(C)(C)C(=O)/C=C\C=S.O: activation energy 39.7 ± 0.8 kcal/mol, reaction energy 9.8 ± 0.8 kcal/mol  (loss of water)